Reactions found by calculation (gas phase, no zero-point energy; relative to separate molecules; products apart, ions in contact)

reactant: CCC[N:1]1[NH:2][O:3]1.O=CC=[C:4]=[O:5]
product: CCC[N+:1]#[N:2].[O-]/C=C\[C:4](=[O:3])[OH:5]
bonds: broken N1–O3, N2–O3, N2–H6; formed O3–C4, H6–O5
barrier: 26 ± 2 kcal/mol
reaction energy: -58 ± 2 kcal/mol

reactant: CCCN1O[NH:1]1.O=C[CH:2]=[C:3]=O
product: CCCN1O[N:1]1[C:3](=O)[CH2:2]C=O
bonds: broken N1–H4; formed N1–C3, H4–C2
barrier: 64 ± 1 kcal/mol
reaction energy: -20 ± 1 kcal/mol


reactant: CC[C@H](C)C1=N[C@H:1]([Cl:2])[NH:3]S1
product: CCC(C)c1n[cH:1][n:3]s1.[ClH:2]
bonds: broken C1–Cl2, N3–H4; formed Cl2–H4
barrier: 10 ± 1 kcal/mol
reaction energy: -11 ± 1 kcal/mol

reactant: C[C@H:3](C1=[N:4][C@H](Cl)NS1)[CH2:2][CH3:1]
product: C/[CH:3]=C1/SNC(Cl)[NH:4]1.[CH2:1]=[CH2:2]
bonds: broken C1–H5, C2–C3; formed N4–H5
barrier: 64 ± 1 kcal/mol
reaction energy: +38 ± 1 kcal/mol

reactant: CC[C@H](C)C1=N[C@H:1](Cl)[NH:2][S:3]1
product: CCC(C)C(/N=[C:1](/Cl)[NH2:2])=[S:3]
bonds: broken C1–H4, N2–S3; formed N2–H4
barrier: 76 ± 1 kcal/mol
reaction energy: -8 ± 1 kcal/mol

reactant: CC[C@H:1](C)C1=[N:2][C@H](Cl)NS1
product: CC/[C:1](C)=C1\SNC(Cl)[NH:2]1
bonds: broken C1–H3; formed N2–H3
barrier: 77 ± 1 kcal/mol
reaction energy: +10 ± 1 kcal/mol

reactant: CC[C@H:1](C)C1=[N:2][C@H](Cl)NS1
product: CC/[C:1](C)=C1/SNC(Cl)[NH:2]1
bonds: broken C1–H3; formed N2–H3
barrier: 79 ± 1 kcal/mol
reaction energy: +10 ± 1 kcal/mol

reactant: CC[C@H](C)C1=[N:1][C@H:2](Cl)[NH:3][S:4]1
product: CCC(C)C([NH:1][C:2](Cl)=[NH:3])=[S:4]
bonds: broken C2–H5, N3–S4; formed N1–H5
barrier: 86 ± 1 kcal/mol
reaction energy: -6 ± 1 kcal/mol